Calculated reactions (gas phase, electronic energies; relative to separate molecules; closed-shell steps only)

**C=CC(O)(Cl)CC**
→ C=CC(=O)CC.Cl: activation energy 30.6 ± 0.5 kcal/mol
→ C=C/C(O)=C/C.Cl: activation energy 37.6 ± 0.5 kcal/mol
→ C=C/C(O)=C\C.Cl: activation energy 38.5 ± 0.5 kcal/mol
→ C/C=C(\O)Cl.C=C: activation energy 64.2 ± 0.5 kcal/mol
→ C=CC(C)(O)CCl: activation energy 70.3 ± 0.5 kcal/mol
→ CC[C@]1(Cl)O[C@@H]1C: activation energy 71.4 ± 0.5 kcal/mol

* * *

**CCNC(=S)C1(C)SC1=S**
→ CCN[C]C1(C)SSC1=S: activation energy 41.9 ± 0.7 kcal/mol
→ CC/N=C(/S)C1(C)SC1=S: activation energy 43.1 ± 0.7 kcal/mol
→ CCNC(=S)C(=S)C(C)=S: activation energy 43.5 ± 0.7 kcal/mol
→ CC1SC1=S.CCN=C=S: activation energy 85.7 ± 0.8 kcal/mol

* * *

**C/C=C(\Br)CF.O/C=C/Br**
→ C[C@H]([C@H](Br)C=O)[C@H](Br)CF: activation energy 27.8 ± 0.7 kcal/mol
→ CC[C@](Br)(CF)[C@H](Br)C=O: activation energy 30.2 ± 0.7 kcal/mol
→ C=C[C@](Br)(CF)[C@H](O)CBr: activation energy 38.5 ± 0.7 kcal/mol
→ C[C@H]1[C@@H](Br)[C@H](O)[C@]1(Br)CF: activation energy 62.7 ± 0.7 kcal/mol

* * *

**C=C1CON=C(OC)C1**
→ C=C(C=O)CC(=N)OC: activation energy 52.8 ± 2.1 kcal/mol
→ C=C1CC(N=O)(OC)C1: activation energy 61.3 ± 0.7 kcal/mol
→ C=C(N=O)OC.C=C=C: activation energy 82.2 ± 0.7 kcal/mol
→ C=C(C)/C=C(\N=O)OC: activation energy 98.5 ± 2.1 kcal/mol

* * *

**CC1=NC(=O)C1=S.N=CCl**
→ CC1(/[NH+]=C/Cl)N=C([O-])C1=S: activation energy 14.8 ± 0.7 kcal/mol
→ CC1=NC(O)(/N=C/Cl)C1=S: activation energy 37.2 ± 0.8 kcal/mol

* * *

**OCC1=C(O)CCB1**
→ C=C1BCCC1=O.O: activation energy 29.8 ± 0.6 kcal/mol
→ C=C=C(O)CCBO: activation energy 50.6 ± 0.6 kcal/mol
→ OC1=C2COB2CC1.[H][H]: activation energy 70.8 ± 0.6 kcal/mol
→ CCBC(=C=O)CO: activation energy 85.9 ± 0.6 kcal/mol

* * *

**C=NC1(Cl)CCO1**
→ C=NC1=CCO1.Cl: activation energy 39.8 ± 0.5 kcal/mol
→ C=NC(=C)Cl.C=O: activation energy 55.4 ± 0.5 kcal/mol
→ C=C.C=NC(=O)Cl: activation energy 58.5 ± 0.5 kcal/mol
→ C/N=C(/Cl)CC=O: activation energy 59.6 ± 0.5 kcal/mol
→ C=NC(=O)CCCl: activation energy 60.9 ± 0.5 kcal/mol

* * *

**CCN/N=C(\C)C=C(N)N**
→ CCNN/C(C)=C\C(=N)N: activation energy 10.1 ± 0.7 kcal/mol